Calculated reaction energies (gas phase, electronic energies; products apart; closed-shell steps only; from a machine-learned potential)

CSCC(=S)C(C)N
* C=C(S)C(C)N.C=S, ΔE 1.32 ± 0.02 eV
* CS/C=C(/S)C(C)N, ΔE 0.17 ± 0.02 eV
* CC=N.CSC[C]S, ΔE 3.00 ± 0.02 eV
* C=CN.CSCC=S, ΔE 1.16 ± 0.02 eV

C/[S+]=C1/C=[B-](C)[SiH](O)C1
* C/[BH-]=C/C(C[SiH]=O)=[S+]/C, ΔE 1.14 ± 0.03 eV
* CSC1C=[B-](C)[Si](=[OH+])C1, ΔE 0.78 ± 0.03 eV
* C=C(CB(C)[SiH]=O)SC, ΔE 1.65 ± 0.03 eV
* C/[S+]=C(C)/C=[B-](/C)[SiH]=O, ΔE 1.49 ± 0.03 eV
* C[SH+]C1=C[SiH](O)[B-](C)=C1, ΔE 2.59 ± 0.03 eV

CC1=C(C)C2(S)CON2C1
* CC1=C(C)C2([S-])CO[NH+]2C1, ΔE 0.58 ± 0.03 eV
* C=O.CC1=C(C)C(S)=NC1, ΔE -1.38 ± 0.03 eV
* CC1=C(C)C2(CO2)N=C1.S, ΔE -0.73 ± 0.03 eV
* CC1=C(C)C2=CON2C1.S, ΔE 1.61 ± 0.03 eV

C=NSCC=S
* C=[N+]1SCC1[S-], ΔE 0.91 ± 0.02 eV
* C=CSCN=S, ΔE 0.73 ± 0.09 eV
* C1=CSNCS1, ΔE -0.74 ± 0.02 eV
* C=NS/C=C/S, ΔE 0.02 ± 0.02 eV
* C=C=S.CN=S, ΔE 1.69 ± 0.09 eV
* CN1SC=CS1, ΔE -0.22 ± 0.02 eV